Reactions found by calculation (gas phase, electronic energies; products apart; closed-shell steps only)

C[S:3]([CH:2](C#N)C=[CH2:1])=[O:4]>>C[S:3][O:4][CH2:1]/C=[CH:2]/C#N
broken C2-S3; formed C1-O4
ΔE 0.4 ± 0.6 kcal/mol, activation energy 20.2 ± 0.6 kcal/mol

N#C[CH:2](C=[CH2:1])[S:3](=O)[CH3:4]>>N#C/[CH:2]=C\[CH3:1].O=[S:3]=[CH2:4]
broken C2-S3, C4-H5; formed C1-H5
ΔE 9.7 ± 0.6 kcal/mol, activation energy 34.3 ± 0.6 kcal/mol

N#C[CH:2](C=[CH2:1])[S:3](=O)[CH3:4]>>N#C/[CH:2]=C/[CH3:1].O=[S:3]=[CH2:4]
broken C2-S3, C4-H5; formed C1-H5
ΔE 10.2 ± 0.6 kcal/mol, activation energy 37.0 ± 0.6 kcal/mol

C=C[CH:1](C#N)S(C)=[O:2]>>C=C[C-:1](C#N)[S+](C)[OH:2]
broken C1-H3; formed O2-H3
ΔE 15.1 ± 0.6 kcal/mol, activation energy 44.3 ± 0.6 kcal/mol

C=C[CH:1](C#[N:4])[S:2](=O)[CH3:3]>>C=C[CH:1]=C=[NH:4].O=[S:2]=[CH2:3]
broken C1-S2, C3-H5; formed N4-H5
ΔE 36.2 ± 0.6 kcal/mol, activation energy 46.8 ± 0.6 kcal/mol

C=CC(C#N)S([CH3:1])=[O:2]>>C=CC(C#N)[S+]([CH2-:1])[OH:2]
broken C1-H3; formed O2-H3
ΔE 29.4 ± 0.6 kcal/mol, activation energy 53.7 ± 0.6 kcal/mol

---

C=C[CH:1]([N+](=O)[O-:4])[S:2](=O)[CH3:3]>>C=C/[CH:1]=[N+](\[O-])[OH:4].O=[S:2]=[CH2:3]
broken C1-S2, C3-H5; formed O4-H5
ΔE 19.4 ± 0.6 kcal/mol, activation energy 38.2 ± 0.6 kcal/mol

C=C[CH:1]([N+](=O)[O-:4])[S:2](=O)[CH3:3]>>C=C/[CH:1]=[N+](/[O-])[OH:4].O=[S:2]=[CH2:3]
broken C1-S2, C3-H5; formed O4-H5
ΔE 20.5 ± 0.6 kcal/mol, activation energy 40.3 ± 0.6 kcal/mol

CS(=O)[CH:2](C=[CH2:1])[N+:3](=O)[O-:4]>>CS(=O)/[CH:2]=C/[CH2:1][O:4][N:3]=O
broken C2-N3; formed C1-O4
ΔE -1.4 ± 0.6 kcal/mol, activation energy 41.1 ± 0.6 kcal/mol

C=C[CH:1](S(C)=O)[N+:2](=O)[O-:3]>>C=C[CH:1](S(C)=O)[O:3][N:2]=O
broken C1-N2; formed C1-O3
ΔE -0.2 ± 0.7 kcal/mol, activation energy 62.4 ± 0.6 kcal/mol

C=CC([S:1](C)=O)[N+:2](=O)[O-:3]>>C=CC([S:1](C)(=O)=[O:3])[N:2]=O
broken N2-O3; formed S1-O3
ΔE -17.0 ± 0.6 kcal/mol, activation energy 64.1 ± 0.6 kcal/mol

---

CP(C)[CH:2](C=[CH2:1])[S:3](=O)[CH3:4]>>CP(C)/[CH:2]=C/[CH3:1].O=[S:3]=[CH2:4]
broken C2-S3, C4-H5; formed C1-H5
ΔE 15.2 ± 0.6 kcal/mol, activation energy 39.0 ± 0.6 kcal/mol

CS(=O)[CH:2](C=[CH2:1])[P:3](C)[CH3:4]>>CS(=O)/[CH:2]=C\[CH3:1].C[P:3]=[CH2:4]
broken C2-P3, C4-H5; formed C1-H5
ΔE 32.5 ± 0.6 kcal/mol, activation energy 46.8 ± 0.6 kcal/mol

C=C[CH:1](S(C)=[O:2])[P:3](C)C>>C=C[CH-:1][S+](C)[O:2][P:3](C)C
broken C1-P3; formed O2-P3
ΔE 13.0 ± 0.6 kcal/mol, activation energy 47.0 ± 0.7 kcal/mol

C=C[CH:1](P(C)C)S(C)=[O:2]>>C=C[C-:1](P(C)C)[S+](C)[OH:2]
broken C1-H3; formed O2-H3
ΔE 22.2 ± 0.6 kcal/mol, activation energy 47.6 ± 0.6 kcal/mol

C=CC(P(C)C)S([CH3:1])=[O:2]>>C=CC(P(C)C)[S+]([CH2-:1])[OH:2]
broken C1-H3; formed O2-H3
ΔE 31.2 ± 0.7 kcal/mol, activation energy 52.9 ± 0.6 kcal/mol

---

[SiH3][CH2:2]/C=[CH:1]/C[CH:3]=[CH2:4]>>[SiH3]/[CH:2]=C\[C@@H:1]1C[C@H:3]1[CH3:4]
broken C2-H5; formed C1-C3, C4-H5
ΔE 3.9 ± 0.5 kcal/mol, activation energy 64.2 ± 0.5 kcal/mol

[SiH3]C/C=C/[CH2:1][CH:2]=[CH2:3]>>[SiH3]C/C=C/[CH:1]1[CH2:2][CH2:3]1
broken C1-H4; formed C1-C3, C2-H4
ΔE 4.6 ± 0.5 kcal/mol, activation energy 67.1 ± 2.1 kcal/mol

C=C[CH2:3]/[CH:1]=[CH:2]/C[SiH3]>>C=C[C@@H:3]1[CH2:1][C@H:2]1C[SiH3]
broken C3-H4; formed C1-H4, C2-C3
ΔE 6.5 ± 0.5 kcal/mol, activation energy 68.4 ± 2.1 kcal/mol

[SiH3]C/[CH:2]=[CH:1]/[CH2:3]C=[CH2:4]>>C(=[CH2:3])[CH3:4].[SiH3]C[C:2]#[CH:1]
broken C1-C3, C2-H5; formed C4-H5
ΔE 34.3 ± 0.5 kcal/mol, activation energy 70.3 ± 0.5 kcal/mol

C=C[CH2:2]/C=[CH:1]/C[SiH3]>>C=C/[CH:2]=C/[CH2:1]C[SiH3]
broken C2-H3; formed C1-H3
ΔE -3.1 ± 0.5 kcal/mol, activation energy 76.8 ± 0.5 kcal/mol

[SiH3]C/[CH:1]=C/C[CH:2]=[CH2:3]>>[SiH3]C[C:1]1=CC[CH2:2][CH2:3]1
broken C1-H4; formed C1-C3, C2-H4
ΔE -19.6 ± 0.5 kcal/mol, activation energy 103.9 ± 0.5 kcal/mol

---

CC(/C=C/[CH2:1][SiH3:2])=[O:3]>>C/C(=C/C=[CH2:1])[O:3][SiH3:2]
broken C1-Si2; formed Si2-O3
ΔE -10.3 ± 0.5 kcal/mol, activation energy 47.0 ± 0.5 kcal/mol

CC(/C=[CH:1]/C[SiH3:2])=[O:3]>>C/C(=C/[CH:1]1C[SiH2:2]1)[OH:3]
broken Si2-H4; formed C1-Si2, O3-H4
ΔE 20.3 ± 0.5 kcal/mol, activation energy 48.4 ± 0.5 kcal/mol

[SiH3]C/C=C/C([CH3:1])=[O:2]>>[SiH3]C/C=C/C(=[CH2:1])[OH:2]
broken C1-H3; formed O2-H3
ΔE 10.6 ± 0.5 kcal/mol, activation energy 66.8 ± 0.5 kcal/mol

CC(/C=C/[CH2:1][SiH3])=[O:2]>>C/C(=C/C=[CH:1]/[SiH3])[OH:2]
broken C1-H3; formed O2-H3
ΔE 7.7 ± 0.5 kcal/mol, activation energy 68.0 ± 0.5 kcal/mol

CC(/C=C/[CH2:1][SiH3])=[O:2]>>C/C(=C\C=[CH:1]\[SiH3])[OH:2]
broken C1-H3; formed O2-H3
ΔE 7.9 ± 0.5 kcal/mol, activation energy 84.2 ± 0.5 kcal/mol

---

C[Si](C)(C)/[CH:1]=C/[CH2:2][SiH3:3]>>C[Si](C)(C)[CH:1](C=[CH2:2])[SiH3:3]
broken C2-Si3; formed C1-Si3
ΔE -0.6 ± 0.6 kcal/mol, activation energy 45.8 ± 0.6 kcal/mol

C[Si](C)(C)/[CH:1]=[CH:2]/C[SiH3:3]>>C[Si](C)(C)[CH2:1][CH:2]1C[SiH2:3]1
broken Si3-H4; formed C1-H4, C2-Si3
ΔE 12.0 ± 0.6 kcal/mol, activation energy 54.5 ± 0.6 kcal/mol

C[Si](C)(C)/[CH:1]=[CH:2]/C[SiH3:3]>>C[Si](C)(C)[CH:1]1[CH2:2]C[SiH2:3]1
broken Si3-H4; formed C1-Si3, C2-H4
ΔE -5.7 ± 0.6 kcal/mol, activation energy 65.0 ± 2.1 kcal/mol

C[Si](C)(C)/[CH:1]=C/[CH2:2][SiH3]>>C[Si](C)(C)[CH2:1]/C=[CH:2]\[SiH3]
broken C2-H3; formed C1-H3
ΔE 0.5 ± 0.6 kcal/mol, activation energy 78.9 ± 0.6 kcal/mol

C[Si:2](C)(/[CH:1]=C/C[SiH3])[CH3:3]>>C[Si:2](C)=[CH2:3].[SiH3]CC=[CH2:1]
broken C1-Si2, C3-H4; formed C1-H4
ΔE 54.9 ± 0.6 kcal/mol, activation energy 89.2 ± 0.6 kcal/mol

C[Si:2](C)(/C=C/[CH2:1][SiH3])[CH3:3]>>C[Si:2](C)=C/C=[CH:1]/[SiH3].[CH4:3]
broken C1-H4, Si2-C3; formed C3-H4
ΔE 44.4 ± 0.6 kcal/mol, activation energy 92.5 ± 0.6 kcal/mol